Computed reactions and their energies (gas phase, electronic energies; reactants and products apart; from a machine-learned potential, ±0.7 kcal/mol)

reaction, reaction energy (kcal/mol)
CCO[C@](C)(N)C(=S)[C@H](C)S >> CC=O.C[C@H](S)[C@@H]1S[C@@]1(C)N  +8.1
CCO[C@](C)(N)C(=S)[C@H](C)S >> CC(=O)C(=S)C(C)S.CCN  +7.5
CCO[C@](C)(N)C(=S)[C@H](C)S >> CCO[C@](C)(N)[C@]1(S)S[C@H]1C  +0.9
CCO[C@](C)(N)C(=S)[C@H](C)S >> CCOC1(C)NC1=S.CCS  +38.3
C=CC1(C)CN=NC(F)=N1 >> C=C/C(C)=N\C(F)=N/N=C  +2.3
C=CC1(C)CN=NC(F)=N1 >> C[C@]12CN3C[C@H]1N2C(F)=N3  -2.2
C=CC1(C)CN=NC(F)=N1 >> C=CC1(C)C=NN=C(F)N1  -9.6
C=CC1(C)CN=NC(F)=N1 >> C=CN1CC(C)=NC(F)=N1  -11.2
C=CC1(C)CN=NC(F)=N1 >> C=CC1(C)C=[NH+][N-]C(F)=N1  -0.6
C=CC1(C)CN=NC(F)=N1 >> C[C@H]1N2N=C[C@]1(C)N=C2F  -0.9
C=CC1(C)CN=NC(F)=N1 >> CC1=NC(F)=NN=CC1C  -17.4
CC/C(O)=N\O.O=c1ooo[nH]cc1Cl >> CC[C@](O)(N=O)[C@]1(O)OOONC=C1Cl  +24.3